Lowest calculated barriers found (gas phase, no zero-point energy; products apart; closed-shell steps only)

Start: C=CC/C=C/C([O-])F

| product | reaction energy (kcal/mol) | barrier (kcal/mol) | kind |
|---|---|---|---|
| C=C[CH-]/C=C/C(O)F | 3.3 ± 0.6 | 53.8 ± 0.6 | [1,5] hydrogen shift |
| F[C@H]1[CH-][C@@H]2C[C@H]2CO1 | 69.7 ± 0.6 | 70.7 ± 0.6 |  |

* * *

Start: BCNSC(C)(C)N=C

| product | reaction energy (kcal/mol) | barrier (kcal/mol) | kind |
|---|---|---|---|
| BCN=S.CN=C(C)C | 29.9 ± 2.1 | 41.3 ± 0.6 |  |
| BCNS.C=NC(=C)C | 24.8 ± 0.7 | 54.8 ± 0.7 |  |

* * *

Start: CC1CC([SiH2]O)=NO1

| product | reaction energy (kcal/mol) | barrier (kcal/mol) | kind |
|---|---|---|---|
| CC1C/C(=[SiH]\O)NO1 | 42.5 ± 0.6 | 65.6 ± 0.6 | [1,3] hydrogen shift |
| C=CC/C(=N\O)[SiH2]O | 16.3 ± 0.6 | 67.4 ± 0.6 |  |
| C[C@H]1ON=C[C@@H]1[SiH2]O | 2.9 ± 0.6 | 77.4 ± 2.1 |  |
| CC/C=C(\N=O)[SiH2]O | 28.8 ± 0.6 | 78.3 ± 0.6 |  |
| C/C=C/C(N=O)[SiH2]O | 30.3 ± 0.6 | 83.1 ± 0.6 |  |